Calculated barriers (electronic energies, gas phase; closed-shell steps only; machine-learned potential)

C=CCCC(=O)C[O-]

| product | barrier (kJ/mol) | kind |
|---|---|---|
| [CH2-]/C=C/CC(=O)CO | 45 ± 1 | [1,5] hydrogen shift |
| C=CC/C=C(\[O-])CO | 61 ± 1 | [1,4] hydrogen shift |
| C=CCOCC(=C)[O-] | 119 ± 1 | [3,4] sigmatropic shift |
| C=CCC/C([O-])=C\O | 183 ± 2 | [1,2] hydrogen shift |
| C=COCC1([O-])CC1 | 197 ± 2 |  |


C/C=N/C(N)F

| product | barrier (kJ/mol) | kind |
|---|---|---|
| C/C=N/C=N.F | 156 ± 2 | loss of hydrogen fluoride |
| CC(F)/N=C/N | 163 ± 2 | [1,3] shift of a group |
| C=CNC(N)F | 305 ± 2 | [1,3] hydrogen shift |


O=C(C[C@@H]1CO1)[C@H]([O-])c1ccccc1

| product | barrier (kJ/mol) | kind |
|---|---|---|
| O=C1C[C@@H]([O-])CO[C@@H]1c1ccccc1 | 68 ± 2 | shift of a group |
| O=C[C@@]([O-])(C[C@@H]1CO1)c1ccccc1 | 82 ± 2 | [1,2] shift of a group |
| O=C(CC1CO1)O[CH-]c1ccccc1 | 99 ± 2 | [1,2] shift of a group |
| [O-]/C(CC1CO1)=C(/O)c1ccccc1 | 178 ± 3 | [1,2] hydrogen shift |
| C=C([O-])CC(=O)C(O)c1ccccc1 | 225 ± 9 |  |
| O=C(C/C=C/[O-])C(O)c1ccccc1 | 236 ± 3 |  |


C=NC1(/C(C)=C/C)CC1

| product | barrier (kJ/mol) | kind |
|---|---|---|
| C/C=C(\C)C1=NCCC1 | 171 ± 9 | [1,3] shift of a group |
| C=CC(=N\C)/C(C)=C/C | 216 ± 9 |  |
| C#N.CCC(C)=C1CC1 | 220 ± 3 | loss of hydrogen cyanide |
| CC#CC.CN=C1CC1 | 327 ± 3 |  |
| C=C/C(C)=C(/CC)N=C | 348 ± 3 |  |
| C/C=C1\CCNC12CC2 | 411 ± 3 |  |


O=NC1(Cl)C=CC(=S)O1

| product | barrier (kJ/mol) | kind |
|---|---|---|
| O=NC(=O)C(Cl)C=C=S | 172 ± 3 |  |
| O=NC1=CC(Cl)C(=S)O1 | 210 ± 9 | [1,3] shift of a group |
| O=Nc1ccc(SCl)o1 | 229 ± 9 | [1,5] shift of a group |
| O=N/C(Cl)=C\C1SC1=O | 235 ± 9 | [3,3] sigmatropic shift |


C#C/C(=N/N)C(C)=S

| product | barrier (kJ/mol) | kind |
|---|---|---|
| C#C/C(N=N)=C(\C)S | 53 ± 2 | [1,5] hydrogen shift |
| C#C/C(=N/N)C(=C)S | 249 ± 2 | [1,3] hydrogen shift |
| C=C=C(N=N)C(=C)S | 252 ± 9 |  |


O=NC1=NOC2ON12

| product | barrier (kJ/mol) | kind |
|---|---|---|
| O=CN=C(N=O)N=O | 57 ± 9 |  |


CNC/C(C)=C(/C)N=O

| product | barrier (kJ/mol) | kind |
|---|---|---|
| C/C(=N/O)C1(C)CN1C | 125 ± 3 |  |
| CNCC1(C)ON=C1C | 136 ± 3 | ring closure (ring of 4) |
| C=C(C)C(C)N=O.C=N | 243 ± 3 |  |
| C[C@@H](N=O)[C@]1(C)CN1C | 250 ± 3 |  |


C/C=C\OPO

| product | barrier (kJ/mol) | kind |
|---|---|---|
| CCC=O.O=P | 141 ± 2 |  |
| C/C=C\O.O=P | 190 ± 2 |  |
| CCC1OP1O | 237 ± 2 |  |
| C=CC=O.OP | 271 ± 2 |  |


CC(=S)[C@@H]1CN[C@H](C)C1

| product | barrier (kJ/mol) | kind |
|---|---|---|
| C/C([S-])=C1/C[NH2+]C(C)C1 | 241 ± 3 | hydrogen shift |
| C/C(S)=C1\CNC(C)C1 | 258 ± 3 | [1,3] hydrogen shift |
| C=C(S)[C@@H]1CN[C@H](C)C1 | 259 ± 3 | [1,3] hydrogen shift |
| CC1C=CCN1.CC=S | 261 ± 3 |  |
| C=CCC(CN)C(C)=S | 301 ± 3 |  |
| CC(=S)[C@H]1[CH-][C@@H](C)[NH2+]C1 | 328 ± 3 | hydrogen shift |
| C/C=N/CC(C)C(C)=S | 434 ± 3 |  |


CCOC(C)CCO

| product | barrier (kJ/mol) | kind |
|---|---|---|
| C=CC(C)OCC.O | 300 ± 1 | loss of water |
| C=C.CC(O)CCO | 319 ± 1 | loss of ethylene |
| CC=O.CCCCO | 381 ± 9 | loss of acetaldehyde |
| C=O.CCOC(C)C | 399 ± 1 | loss of formaldehyde |
| C=COCC.CCO | 482 ± 1 | loss of ethanol |


CC(=O)C([O-])c1ccc(C(F)(F)F)cc1

| product | barrier (kJ/mol) | kind |
|---|---|---|
| CC([O-])(C=O)c1ccc(C(F)(F)F)cc1 | 77 ± 4 | [1,2] shift of a group |
| C=C([O-])C(O)c1ccc(C(F)(F)F)cc1 | 78 ± 4 | [1,4] hydrogen shift |
| C/C([O-])=C(\O)c1ccc(C(F)(F)F)cc1 | 163 ± 5 | [1,2] hydrogen shift |